Calculated reaction energies (gas phase, electronic energies; products apart; closed-shell steps only; machine-learned potential, ±3 kJ/mol)

reaction, reaction energy (kJ/mol)
CSCNC(=O)[C@H](N)[C@H]1CO1>>CSCNC(=O)/C(N)=C/CO  -62
CSCNC(=O)[C@H](N)[C@H]1CO1>>CSCNC(=O)C(N)C(C)=O  -112
CSCNC(=O)[C@H](N)[C@H]1CO1>>CSCNC(=O)C(N)CC=O  -78
CSCNC(=O)[C@H](N)[C@H]1CO1>>CSCN=C=O.NCC1CO1  102
CS(=O)CNC(=O)C(N)Cl>>C=NC(=O)C(N)Cl.CSO  118
CS(=O)CNC(=O)C(N)Cl>>[CH2-][S+](O)CNC(=O)C(N)Cl  118
CNC(=O)[C@H](N)[C@@H]1CO1>>C/N=C(/O)[C@H](N)[C@@H]1CO1  74
CNC(=O)[C@H](N)[C@@H]1CO1>>CNC(=O)C(N)C(C)=O  -127
CNC(=O)[C@H](N)[C@@H]1CO1>>C[NH2+][C@]1([O-])N[C@@H]1[C@@H]1CO1  220
CNC(=O)[C@H](N)[C@@H]1CO1>>CN/C(O)=C(\N)C1CO1  101
CNC(=O)[C@H](N)[C@@H]1CO1>>CN=C=O.NCC1CO1  90
CNC(=O)C(N)c1ccco1>>CN1C(=O)[C@H](N)[C@]12C=CCO2  78
CNC(=O)C(N)c1ccco1>>CN=C=O.NCc1ccco1  85
COCC(N)C(=O)NCCCO>>COCCN.O=C=NCCCO  98
COCC(N)C(=O)NCCCO>>C=NC(=O)C(N)COC.CCO  147
CC(=O)NC(N)C(=O)NCc1ccco1>>C/C([O-])=N/C([NH3+])C(=O)NCc1ccco1  109